Calculated barriers (gas phase, no zero-point energy; relative to separate molecules; from a machine-learned potential, ±0.6 kcal/mol)

reaction, barrier (kcal/mol)
FB(F)F.N#C/C=C\O >> F.N#C/C=C\OB(F)F  25.4
FB(F)F.N#C/C=C\O >> F.N#C/C(=C\O)B(F)F  48.9
FB(F)F.N#C/C=C\O >> N#C[C@@H](F)[C@H](O)B(F)F  58.7
FB(F)F.N#C/C=C\O >> N#CC/C=[O+]\[B-](F)(F)F  63.5